Calculated start, saddle point and product (electronic energies, gas phase; ±3 kJ/mol)

C=C=C(CCN)C(=C)CC → C=C1CC(CC)=C1CCN (ring closure (ring of 4))

25
reactant, positions in Å
C -1.0 -0.0 -2.8
C -0.7 0.3 -1.5
C -0.4 0.5 -0.2
C -1.2 -0.1 0.9
C -2.0 -1.4 0.5
N -1.1 -2.5 0.2
C 0.7 1.5 0.1
C 0.7 2.7 -0.5
C 1.7 1.1 1.1
C 2.4 -0.2 0.7
H -1.7 0.5 -3.3
H -0.4 -0.8 -3.2
H -1.9 0.6 1.3
H -0.5 -0.4 1.7
H -2.7 -1.6 1.3
H -2.5 -1.2 -0.4
H -1.5 -3.2 -0.2
H -0.7 -2.8 1.1
H 0.0 3.0 -1.3
H 1.6 3.4 -0.3
H 1.1 0.9 2.1
H 2.4 1.9 1.3
H 2.9 -0.1 -0.2
H 3.1 -0.6 1.5
H 1.6 -1.0 0.6

25
transition state, 139 kJ/mol above the reactant
C -0.8 0.8 -2.7
C -0.7 1.0 -1.4
C -0.5 0.5 -0.1
C -1.4 -0.5 0.6
C -1.6 -1.7 -0.3
N -0.4 -2.5 -0.5
C 0.5 1.4 0.4
C 0.5 2.5 -0.4
C 1.7 1.1 1.3
C 1.8 -0.4 1.7
H -1.0 1.7 -3.3
H -0.7 -0.1 -3.1
H -2.3 -0.0 0.9
H -0.9 -0.8 1.5
H -2.4 -2.3 0.2
H -2.0 -1.4 -1.2
H -0.6 -3.2 -1.2
H -0.1 -2.9 0.4
H -0.4 3.1 -0.5
H 1.4 3.1 -0.7
H 1.5 1.7 2.2
H 2.6 1.4 0.9
H 1.8 -1.0 0.8
H 2.8 -0.5 2.2
H 1.1 -0.7 2.4

25
product, -39 kJ/mol relative to the reactant
C -1.9 1.5 -2.0
C -0.9 1.4 -1.1
C -0.5 0.4 -0.1
C -1.2 -0.9 0.3
C -0.9 -2.0 -0.7
N 0.5 -2.4 -0.6
C 0.5 1.2 0.3
C 0.3 2.2 -0.7
C 1.6 1.1 1.3
C 1.5 -0.2 2.2
H -1.9 2.3 -2.7
H -2.6 0.7 -2.1
H -2.3 -0.7 0.3
H -0.9 -1.2 1.3
H -1.6 -2.8 -0.6
H -1.0 -1.6 -1.7
H 0.8 -3.0 -1.4
H 0.6 -2.9 0.2
H 0.0 3.2 -0.3
H 1.0 2.3 -1.5
H 1.6 2.0 1.9
H 2.6 1.1 0.8
H 1.6 -1.1 1.6
H 2.4 -0.2 2.9
H 0.6 -0.2 2.8

Bond lengths, start to saddle to product (Å; atoms in order): C2–C8 2.98, 2.12, 1.53